Calculated start, saddle point and product (gas phase, no zero-point energy; ±0.7 kcal/mol)

COC1=NC(C=S)SCC1 → CO/C(CC=S)=N/C=C\S

19
reactant, positions in Å
C 0.2 -2.3 -1.7
O -0.8 -1.3 -1.4
C -0.3 -0.3 -0.7
N 0.9 -0.3 -0.3
C 1.4 0.8 0.5
C 1.4 0.4 2.0
S 0.5 -0.6 2.7
S 0.6 2.4 0.4
C -1.1 1.7 0.6
C -1.4 0.7 -0.4
H -0.4 -3.1 -2.3
H 1.0 -1.9 -2.3
H 0.5 -2.8 -0.8
H 2.4 1.0 0.2
H 2.1 1.1 2.6
H -1.2 1.3 1.6
H -1.8 2.6 0.6
H -1.6 1.2 -1.4
H -2.3 0.2 -0.2

19
transition state, 38.4 kcal/mol above the reactant
C 0.2 -2.2 -1.9
O -0.8 -1.3 -1.5
C -0.3 -0.3 -0.7
N 0.9 -0.3 -0.3
C 1.6 0.6 0.5
C 1.4 0.5 1.9
S 0.0 -0.1 2.6
S 0.4 2.6 0.4
C -1.1 1.8 0.6
C -1.4 0.7 -0.4
H -0.4 -2.9 -2.5
H 1.0 -1.8 -2.4
H 0.6 -2.8 -1.0
H 2.5 1.0 0.1
H 2.2 1.0 2.5
H -0.8 0.9 1.8
H -1.9 2.3 1.1
H -1.8 1.1 -1.3
H -2.2 0.0 0.1

19
product, +19.7 kcal/mol relative to the reactant
C 0.4 -1.6 -2.3
O -0.5 -0.7 -1.8
C -0.2 -0.1 -0.6
N 0.9 -0.4 -0.0
C 1.3 0.2 1.2
C 0.8 -0.2 2.4
S -0.4 -1.4 2.5
S 0.5 2.8 -1.4
C -0.8 2.3 -0.6
C -1.2 0.9 -0.2
H -0.0 -2.0 -3.3
H 1.4 -1.1 -2.5
H 0.5 -2.4 -1.6
H 2.1 0.9 1.1
H 1.2 0.3 3.3
H -0.6 -1.3 3.8
H -1.6 3.0 -0.3
H -2.1 0.7 -0.6
H -1.3 0.9 0.9

Bond lengths, start to saddle to product (Å; atoms in order): C5-S8 1.84, 2.32, 3.73; C9-H16 1.09, 1.56, 5.75; S7-H16 2.75, 1.47, 1.34